Calculated barriers (gas phase, electronic energies; closed-shell steps only)

# C=C1CCCC1C(=C)NC=O
→ C=C=C1CCCC1=C.N=CO: barrier 67.3 ± 0.8 kcal/mol
→ C=C1CCCC1/C(C)=N\C=O: barrier 70.1 ± 0.8 kcal/mol  ([1,3] hydrogen shift)
→ C=C1NCOCC2=CCCC12: barrier 71.6 ± 0.8 kcal/mol
→ C=C1CCCC1/C(C)=N/C=O: barrier 79.9 ± 0.8 kcal/mol
→ C=CC1CCCC1=C.N=C=O: barrier 101.0 ± 0.8 kcal/mol  (loss of isocyanic acid)
→ O=CN[C@H]1CC=C2CCC[C@H]21: barrier 113.3 ± 0.8 kcal/mol

# C=C[Si](C=O)(OC)C(C)=O
→ C=C/[Si-]=[O+]/C.CC(=O)C=O: barrier 46.2 ± 0.7 kcal/mol
→ C=C[Si@]1(OC)O[C@H]1C.[C-]#[O+]: barrier 51.8 ± 0.7 kcal/mol  (loss of carbon monoxide)
→ C=C[Si](C=O)(OC)C(=C)O: barrier 66.5 ± 0.7 kcal/mol  ([1,3] hydrogen shift)
→ C=C1O[C@H](C)[Si@]1(C=O)OC: barrier 67.9 ± 0.7 kcal/mol

# C=C1CO/C(=N/C)C1=S
→ C=NC1=C(S)C(=C)CO1: barrier 29.1 ± 0.6 kcal/mol  ([1,5] hydrogen shift)
→ CC1=C2SCN=C2OC1: barrier 70.2 ± 0.6 kcal/mol
→ C=C(C=O)C(S)=C=NC: barrier 80.7 ± 2.1 kcal/mol

# F[C@H](Cl)[C@]1(NS)CN1
→ [CH2-]/[NH+]=C(\NS)C(F)Cl: barrier 51.2 ± 0.6 kcal/mol  (ring opening)
→ NC/C(=N/S)C(F)Cl: barrier 57.8 ± 2.1 kcal/mol
→ FC(Cl)C1=NC1.NS: barrier 65.7 ± 0.6 kcal/mol